Easiest reactions found, calculated (gas phase, electronic energies; reactants and products apart; closed-shell steps only; machine-learned potential)

ClC1=CC1.O=C1[C@@H](O)[C@@H]1O

| product | barrier (kcal/mol) | reaction energy (kcal/mol) |
|---|---|---|
| O[C@H]1[C@H](O)C1(O)[C@@H]1C=C1Cl | 10.7 ± 0.7 | -35.5 ± 0.7 |
| OC1=C(O[C@H]2C[C@@H]2Cl)[C@H]1O | 36.3 ± 0.7 | -31.7 ± 0.7 |

* * *

C#CCCC(=O)N(C)C[N+](=O)[O-]

| product | barrier (kcal/mol) | reaction energy (kcal/mol) |
|---|---|---|
| C#CCCC(=O)ON=O.C=NC | 41.1 ± 0.8 | +26.5 ± 0.8 |
| C#CCCC(=O)N(C)CON=O | 46.9 ± 0.9 | +1.1 ± 0.8 |
| C#CC/C=C(\[O-])N(C)C[N+](=O)O | 64.3 ± 2.2 | +57.4 ± 2.2 |
| C#CCCC1(ON=O)OCN1C | 84.3 ± 0.8 | +31.6 ± 0.8 |
| C#CCCC(=O)N=C.CON=O | 90.8 ± 0.8 | +31.4 ± 0.8 |

* * *

C[C@@H]1CC[C@@](F)(Br)ON1

| product | barrier (kcal/mol) | reaction energy (kcal/mol) |
|---|---|---|
| CC1CC=C(Br)ON1.F | 60.6 ± 0.6 | +19.5 ± 0.6 |
| C[C@]1(N)CC[C@@](F)(Br)O1 | 61.1 ± 0.7 | -40.2 ± 0.6 |
| CC1CCC(F)(Br)[NH+]1[O-] | 64.1 ± 2.1 | +21.4 ± 0.6 |
| CC(=N)CCC(O)(F)Br | 64.8 ± 0.7 | -31.0 ± 0.6 |
| C=CCCC(F)(Br)ON | 80.0 ± 0.7 | +19.3 ± 0.6 |
| CC(C/C=C(/F)Br)NO | 86.9 ± 0.7 | +22.2 ± 0.6 |
| C/C=N\OC(F)(Br)CC | 109.0 ± 0.6 | +6.2 ± 0.6 |